Addition: 25 computed examples (electronic energies, gas phase; relative to separate molecules; closed-shell steps only; ±0.6 kcal/mol)

(barrier, reaction energy; kcal/mol)
C=COC.CC(=C=O)C1CC1 → C[OH+][CH-]CCC(=C=O)C1CC1: 97, 65
CC(=C=O)CC(=O)O.NO → CC(CC(=O)O)C(=O)ON: 41, -43
O=C=CCCF.c1ccncc1 → O=C(/C=C/CF)C1C=CC=NC1: 52, 4
CC(=O)SC=O.NCC1CC1 → CC(O)(NCC1CC1)SC=O: 29, -11
CC(=C=O)C=O.c1c[nH]cn1 → CC(=C=O)C(=O)C1CNC=N1: 35, -10
C=CC(=C)C.O=C=CCB(O)O → C=CC(C)(C)C(=O)/C=C/B(O)O: 37, -23
CC(=C=O)C#N.c1c[nH]cn1 → C=C(C#N)C(=O)C1CN=CN1: 37, -7
BO.O=C=CCB(O)O → O=CC(BO)CB(O)O: 17, -35
CBC.CC(Br)=C=O → CB(C)O/C=C(\C)Br: 8, -63
BO.O=C=CCS → BO/C(O)=C/CS: 38, -12
C#N.N#CCCC=C=O → C=NC(=O)/C=C/CC#N: 45, -13
C=CO.O=C=CCF → O=CCC(=O)CCF: 19, -35
C#N.O=C=CCBr → N=COC#CCBr: 46, 24
BC.O=C=CCc1cccs1 → C[BH2-][OH+][C]/C=C\c1cccs1: 78, 46
C=[O+][O-].COCC=C=O → COCC(=C=O)COO: 3, -55
C=COC.CC=C=O → C=CC(=O)C(C)OC: 44, -26
C=P.CC(Br)=C=O → C=PC(C)(Br)C=O: 22, -33
CC(=C=O)c1ccc(Cl)cc1.F → CC(=C=O)C1(F)C=CC(Cl)=CC1: 59, 22
CC(=C=O)CC#N.O=CO → CC(=C=O)C=C=NC(O)O: 46, 24
C#N.C=CCCC=C=O → C=CCCC#COC=N: 45, 20
C=CO.O=C=CCc1ccc(Cl)cc1 → O=CCC(=O)CCc1ccc(Cl)cc1: 19, -37
C=CN(C)CO.COCC(=O)S → COCC(=S)OC(C)N(C)CO: 18, -10
CC(F)=C=O.c1c[nH]cn1 → C/C(F)=C(/O)n1ccnc1: 45, -25
O=C=CCCC(=O)O.Oc1ccccc1 → O=C(O)C/C=C/C(=O)C1C=CC(O)=CC1: 52, 6
Br.CC(=C=O)P(C)C → CC(C(=O)Br)P(C)C: 9, -27